Calculated reactions, lowest barriers found (gas phase, electronic energies; relative to separate molecules)

{"reactant": "CN(C)C1=CCC1.O=CO", "reactions_kcal_mol": [{"product": "CN(C)C1(OC=O)CCC1", "barrier": 5.0, "reaction_energy": -17.2, "error": 0.7, "type": "addition"}, {"product": "CN(C)C1=CCC1C(O)O", "barrier": 22.9, "reaction_energy": -5.0, "error": 0.7, "type": "addition"}]}


{"reactant": "C/C=C(/O)C1(N=O)CCO1", "reactions_kcal_mol": [{"product": "C[C@H]1C(=O)[C@]2(CCO2)N1O", "barrier": 27.0, "reaction_energy": -11.4, "error": 0.7}, {"product": "C/C=C(O)\\C(CC=O)=N\\O", "barrier": 50.5, "reaction_energy": -35.1, "error": 2.2}, {"product": "CCC(=O)C1(N=O)CCO1", "barrier": 62.0, "reaction_energy": -9.2, "error": 0.7, "type": "[1,3] hydrogen shift"}]}


{"reactant": "Br.O=CC1=CCC1", "reactions_kcal_mol": [{"product": "OC(Br)C1=CCC1", "barrier": 17.8, "reaction_energy": -10.6, "error": 0.5, "type": "addition"}, {"product": "O=CC1(Br)CCC1", "barrier": 34.4, "reaction_energy": -22.9, "error": 0.5, "type": "addition"}, {"product": "C/C(C=O)=C\\CBr", "barrier": 59.5, "reaction_energy": -30.7, "error": 0.6}]}